Lowest calculated barriers found (gas phase, electronic energies; reactants and products apart; closed-shell steps only; machine-learned potential, ±4 kJ/mol)

Start: B.FC(F)(F)Oc1ccc[nH]1
  BC1(OC(F)(F)F)CC=CN1   barrier 19 kJ/mol; ΔE = -59 kJ/mol

Start: COC(=O)c1ccc[nH]1.FB(F)F
  CF.O=C(OB(F)F)c1ccc[nH]1   barrier 232 kJ/mol; ΔE = 62 kJ/mol
  CO[C@H]1C=C[C@](C#[O+])([B-](F)(F)F)N1   barrier 313 kJ/mol; ΔE = 229 kJ/mol
  C/[O+]=C1\OC(C=N)C=C1[B-](F)(F)F   barrier 396 kJ/mol; ΔE = 235 kJ/mol

Start: FB(F)F.Oc1ccc[nH]1
  F.Oc1cccn1B(F)F   barrier 128 kJ/mol; ΔE = 49 kJ/mol